Substituent effects on [R]C=CSC(C=C)COC ([3,3] sigmatropic shift), computed (gas phase, electronic energies; lowest routes found; ±0.04 eV)

R = 2-thienyl: C=CC(COC)S/C=C/c1cccs1 → COC/C=C/CC(C=S)c1cccs1

| R | barrier relative to R = H (eV) | reaction energy (eV) |
|---|---|---|
| acetamido | -0.29 | -0.13 |
| 4-cyanophenyl | -0.21 | 0.04 |
| isopropyl | -0.18 | -0.02 |
| 2-thienyl | -0.17 | 0.08 |
| H | 0.00 | -0.12 |
(R = H: 1.33 eV)